Retro-[2+2] cycloaddition: 6 computed examples (gas phase, electronic energies; products apart; closed-shell steps only; from a machine-learned potential)

barrier, reaction energy in kcal/mol
N#CC1CN=N1 → C=CC#N.N#N: 25 ± 2, -63 ± 1
CCN1CC(C)C1 → C=CC.C=NCC: 62 ± 2, 14 ± 1
C#CC(=O)C1NCO1 → C#CC(=O)C=N.C=O: 41 ± 1, 2 ± 1
CN1C[C@H]2[C@](C)(Br)C[C@]21C → C=NC.CC1=CC(C)(Br)C1: 61 ± 2, 16 ± 1
C#C[C@H]1OO[C@H]1N=C → C#CC=O.C=NC=O: 27 ± 2, -59 ± 1
CC1(C)SC(=N)C1N → CC(C)=S.N=C=CN: 56 ± 1, 46 ± 1